Reactions found by calculation (gas phase, no zero-point energy; relative to separate molecules; machine-learned potential)

Br[C:3]1=C[NH:4]OC1.C[C:2](C(S)S)=[CH2:1] → C[C:2](C(S)S)([CH3:1])[C:3]1(Br)C=[N:4]OC1 (addition): broken N4–H5; formed C1–H5, C2–C3; Ea = 25 ± 1 kcal/mol; ΔE -37 ± 1 kcal/mol

BrC1=[CH:3]NO[CH2:4]1.C[C:2](C(S)S)=[CH2:1] → C[C:2](C(S)S)([CH3:1])[CH:3]1NO[CH:4]=C1Br (addition): broken C4–H5; formed C1–H5, C2–C3; Ea = 38 ± 1 kcal/mol; ΔE -25 ± 1 kcal/mol

BrC1=C[NH:3]OC1.C[C:2](C(S)S)=[CH2:1] → C[CH:2](C(S)S)[CH2:1][N:3]1C=C(Br)CO1 (addition): broken N3–H4; formed C1–N3, C2–H4; Ea = 51 ± 1 kcal/mol; ΔE -22 ± 1 kcal/mol

Br[C:3]1=[CH:4]NOC1.C[C:2](C(S)S)=[CH2:1] → C[C@@:2]1(C(S)S)[CH2:1][C@:3]2(Br)CON[C@H:4]12 ([2+2] cycloaddition): formed C1–C3, C2–C4; Ea = 56 ± 2 kcal/mol; ΔE -31 ± 1 kcal/mol

BrC1=C[NH:3]OC1.C[C:2](C(S)S)=[CH2:1] → C[C:2](C(S)S)([CH3:1])[N:3]1C=C(Br)CO1 (addition): broken N3–H4; formed C1–H4, C2–N3; Ea = 58 ± 1 kcal/mol; ΔE -24 ± 1 kcal/mol